Calculated reactions, lowest barriers found (gas phase, no zero-point energy; reactants and products apart; closed-shell steps only; ±0.7 kcal/mol)

reaction, barrier, reaction energy (kcal/mol)
CCN(CN)C(N)C(C)=O>>CC(=O)C=N.CCNCN  54  16
CCN(CN)C(N)C(C)=O>>C/C(O)=C/N.C/C=N/CN  55  18
CCN(CN)C(N)C(C)=O>>C=N.CCNC(N)C(C)=O  59  17
CCN(CN)C(N)C(C)=O>>C=C.CC(=O)C(N)NCN  67  18
CCN(CN)C(N)C(C)=O>>C.CCN(C=N)CN.[C-]#[O+]  86  9
CCN(CN)C(N)C(C)=O>>CCN(CN)CNC(C)=O  86  -15
NC1=CC(=C=S)C(=O)NC1>>N=C1CNC(=O)C(=C=S)C1  70  5
NC1=CC(=C=S)C(=O)NC1>>NC(C=C=C=S)CN=C=O  85  32
NC1=CC(=C=S)C(=O)NC1>>N/C(=C/C=C=S)CN=C=O  87  17
NC1=CC(=C=S)C(=O)NC1>>N=C/C(N)=C\C(=C=S)C=O  89  29
C=CC(SN)=C(C)C>>C=CC(=S)C(=C)C.N  47  6
C/C(NO)=C(/P)C(=N)O>>CC(=[NH+]/[O-])/C(P)=C(/N)O  29  4
C/C(NO)=C(/P)C(=N)O>>C/C(NO)=C(/P)C(N)=O  35  -12
C/C(NO)=C(/P)C(=N)O>>C=C(NO)/C(P)=C(\N)O  45  3
C/C(NO)=C(/P)C(=N)O>>CC(=N)C(=P)C(=N)O.O  49  -24
C=C(C)N1OCNCS1>>C=C(C)/N=[SH]/CNC=O  36  -12
C=C(C)N1OCNCS1>>CC(C)=NSCNC=O  46  -58
C=C(C)N1OCNCS1>>CC(C)=NOCNC=S  47  -24
C=C(C)N1OCNCS1>>C=NCON(S)C(=C)C  53  19
C=C(C)N1OCNCS1>>C=NCSN(O)C(=C)C  61  13
N=CON=C=S.OC1=COCC1>>N=CONC(=S)C1OCCC1=O  2  -39
N=CON=C=S.OC1=COCC1>>N[C@H](ON=C=S)[C@@H]1OCCC1=O  15  -32
N=CON=C=S.OC1=COCC1>>N[C@H](ON=C=S)[C@@H]1OCC=C1O  39  -23